Loss of propene, calculated reaction energy (gas phase, no zero-point energy; products apart; closed-shell steps only; from a machine-learned potential, ±3 kJ/mol)

(reaction energy; kJ/mol)
C=CCC(O)=S>>C=CC.O=C=S  -42
CC=C=C(CCl)CC(C)C>>C=C(/C=C\C)CCl.C=CC  64
C=CCC(N)(Br)N=O>>C=CC.N=C(Br)N=O  112
CCCB(N)CC>>C=CC.CCBN  131
C=C(C)C(=O)NC#CN>>C=CC.NC#CN=C=O  90
C[C@H]1CC[C@H]1C=C(N)N>>C/C=C\C(=N)N.C=CC  48